Computed reactions and their energies (electronic energies, gas phase; relative to separate molecules; products apart, ions in contact; closed-shell steps only)

# C=C(OC)C(C)(CC)NC
* CC[C@@]1(C)N(C)[C@]1(C)OC, ΔE = 0.40 ± 0.03 eV
* C#CC(C)(CC)NC.CO, ΔE = 1.45 ± 0.03 eV
* C=C(CC)NC.C=COC, ΔE = 0.88 ± 0.03 eV
* C=C(OC)/C(C)=N/C.CC, ΔE = 0.65 ± 0.03 eV
# BO.O=C(O)CC1CCC1
* OBOC(O)CC1CCC1, ΔE = -1.54 ± 0.03 eV
* BOC(=O)CC1CCC1.O, ΔE = 0.36 ± 0.03 eV
* O=C(O)CC1CCB(O)C1.[H][H], ΔE = -1.14 ± 0.03 eV
# OC/C=C/CCO
* C=CCCO.C=O, ΔE = 0.85 ± 0.01 eV
* C=C/C=C/CO.O, ΔE = 0.36 ± 0.01 eV
* OCCC1CCO1, ΔE = 0.27 ± 0.01 eV
* OCC1CCCO1, ΔE = -0.53 ± 0.01 eV
* OCCCC1CO1, ΔE = 0.37 ± 0.01 eV
* C=C=CCCO.O, ΔE = 0.96 ± 0.01 eV
* C=C/C=C\CO.O, ΔE = 0.43 ± 0.01 eV
* C/C=C/CO.C=O, ΔE = 0.80 ± 0.01 eV
# CC(=O)C/C=C/CO
* C[C@@]1(O)C[C@@H]1/C=C/O, ΔE = 0.73 ± 0.01 eV
* C/C(O)=C\C=C\CO, ΔE = 0.25 ± 0.01 eV
* C=C(O)C/C=C/CO, ΔE = 0.49 ± 0.01 eV
* O=C1CC(CCO)C1, ΔE = 0.16 ± 0.01 eV
* C=C1CCC(CO)O1, ΔE = -0.07 ± 0.01 eV
* CC(=O)CCC1CO1, ΔE = 0.39 ± 0.01 eV
* C[C@@]1(O)C[C@H]1/C=C/O, ΔE = 0.75 ± 0.01 eV
* C[C@@H]1C=C[C@@H](CO)O1, ΔE = 0.09 ± 0.01 eV
* C#CCO.C=C(C)O, ΔE = 2.09 ± 0.01 eV
* C=C=CCC(C)=O.O, ΔE = 0.99 ± 0.01 eV
* C=CCC(C)=O.C=O, ΔE = 0.88 ± 0.01 eV
# CC(O)/C(=C\CC=O)CCl
* C[C@@H](O)[C@]1(CCl)C[C@H]1C=O, ΔE = 0.08 ± 0.03 eV
* C/C=C(\C=C\C=O)CCl.O, ΔE = 0.20 ± 0.03 eV
* C/C=C(\C=C/C=O)CCl.O, ΔE = 0.37 ± 0.03 eV
* C=C/C(=C\CC=O)CCl.O, ΔE = 0.49 ± 0.03 eV
* C[C@@H](O)[C@]1(CCl)C=CCO1, ΔE = -0.14 ± 0.03 eV
* C[C@@H]1O[C@]1(CCl)CCC=O, ΔE = 0.23 ± 0.03 eV
# COCC(=N)[O-]
* C=C(N)[O-].C=O, ΔE = 0.46 ± 0.02 eV
* CO/C=C(\[NH-])O, ΔE = 1.32 ± 0.02 eV
* CO/C=C(/N)[O-], ΔE = 0.79 ± 0.02 eV
* C=C([NH-])O.C=O, ΔE = 1.17 ± 0.02 eV
* CNC(=O)C[O-], ΔE = -0.17 ± 0.02 eV
* CO.[O-]C1=NC1, ΔE = 0.85 ± 0.02 eV